[R]C1CO1 with cyanomethanide (hydrogen transfer between molecules): calculated barriers against R (electronic energies, gas phase; relative to the pair in contact; lowest routes found)

R = difluoromethyl: FC(F)C1CO1.[CH2-]C#N → CC#N.FC(F)C1[CH-]O1

barrier, kcal/mol
FC(F)C1CO1.[CH2-]C#N → CC#N.FC(F)C1[CH-]O1: 23.9 ± 0.7
COC1CO1.[CH2-]C#N → CC#N.COC1[CH-]O1: 23.3 ± 0.6
FC(F)(F)OC1CO1.[CH2-]C#N → CC#N.FC(F)(F)OC1[CH-]O1: 18.0 ± 0.8
C1CO1.[CH2-]C#N → CC#N.[CH-]1CO1: 23.6 ± 0.5
C=CCC1CO1.[CH2-]C#N → C=CCC1[CH-]O1.CC#N: 25.5 ± 0.6
[CH2-]C#N.c1ccc(OC2CO2)cc1 → CC#N.c1ccc(OC2[CH-]O2)cc1: 20.1 ± 0.9